[1,2] hydrogen shift, calculated reaction energy (gas phase, electronic energies; closed-shell steps only; from a machine-learned potential)

(reaction energy; kJ/mol)
C/C(=C/C(O)N=S)OSN>>C/C(C/C(O)=N/[S-])=[O+]\SN  73 ± 9
C#C[C@H]1CO[C@H](OO)C1>>C#C[C@H]1CO[C@H]([OH+][O-])C1  177 ± 2
BN1C=CNC1=C>>BN1C[C]NC1=C  124 ± 2
CC1OC=C1PN>>CC1=[O+][CH-]C1PN  186 ± 2
C=C1CCC=NC1C>>C=C1CCC=[NH+][C-]1C  95 ± 2
C/N=C1\C=NNCC1=N>>C/N=C1\[CH-][NH+]=NCC1=N  62 ± 3
FC1=C(CCl)CO1>>FC1=[O+][CH-]C1CCl  186 ± 2
CC1=COC[C@](C)(N)[C@H]1O>>C[C@@H]1[C]OC[C@](C)(N)[C@H]1O  207 ± 3
CC/N=C/CCCl>>C/C=[NH+]/[CH-]CCCl  149 ± 2
BN1C=CNC1=C>>BN1C=[C-][NH2+]C1=C  255 ± 2
CN1CCOC(C)(C)N1C>>CN1[NH+](C)[CH-]COC1(C)C  253 ± 3
C/N=C1\OCSCC(C)N1C>>C/N=C1\OC[SH+][CH-]C(C)N1C  257 ± 3